Lowest calculated barriers found (gas phase, electronic energies; reactants and products apart; from a machine-learned potential)

Reactions of C=CSNC(C#CC)C=C

| product | barrier (kJ/mol) | reaction energy (kJ/mol) | kind |
|---|---|---|---|
| C=CC(=N)C#CC.CC=S | 140 ± 3 | -9 ± 3 |  |
| C=C=C1[C@@H](C)[C@@H]1NSC=C | 230 ± 3 | 61 ± 3 |  |
| C=CSNC1=CCC(C)=C1 | 277 ± 3 | -164 ± 3 |  |
| C=C=C=CC=C.C=CSN | 285 ± 3 | 87 ± 3 |  |
| C#C.C=CSNC=C=CC | 294 ± 3 | 157 ± 3 | loss of acetylene |

---

Reactions of CC1(C=O)CNC1

| product | barrier (kJ/mol) | reaction energy (kJ/mol) | kind |
|---|---|---|---|
| C=NC/C(C)=C\O | 161 ± 2 | -10 ± 2 |  |
| C=C(C)C=O.C=N | 268 ± 9 | 41 ± 2 | retro-[2+2] cycloaddition |
| CC12CN(C1)C2O | 385 ± 2 | 134 ± 2 |  |

---

Reactions of C=C/C=C/CCC(=C)C

| product | barrier (kJ/mol) | reaction energy (kJ/mol) | kind |
|---|---|---|---|
| C=CC(C=C)CC(=C)C | 186 ± 2 | 28 ± 2 | [3,3] sigmatropic shift |
| C=C(C)CCC1C=CC1 | 195 ± 2 | 50 ± 2 | ring closure (ring of 4) |
| C=CCC1C=C(C)CC1 | 377 ± 2 | -59 ± 2 |  |

---

Reactions of NC1=CC(N)O1

| product | barrier (kJ/mol) | reaction energy (kJ/mol) | kind |
|---|---|---|---|
| N/C=C/C(N)=O | 20 ± 2 | -156 ± 2 | ring opening |

---

Reactions of C=[O+][O-].[N-]=[N+]=NC(=O)CCF

| product | barrier (kJ/mol) | reaction energy (kJ/mol) | kind |
|---|---|---|---|
| [N-]=[N+]=NC1(CCF)OCOO1 | -13 ± 3 | -183 ± 3 | [3+2] cycloaddition |
| C=O.N#N.O=NC(=O)CCF | 66 ± 3 | -359 ± 9 | loss of formaldehyde |
| C=O.O=N/N=N/C(=O)CCF | 111 ± 3 | -139 ± 3 | substitution at oxygen |

---

Reactions of C#C/N=N\C(=C)CC

| product | barrier (kJ/mol) | reaction energy (kJ/mol) | kind |
|---|---|---|---|
| CCC1=NN=C=CC1 | 140 ± 2 | -60 ± 2 | ring closure (ring of 6) |
| C=C=NN=C=CCC | 309 ± 2 | -45 ± 2 | [1,5] shift of a group |

---

Reactions of OC12C=NCC1=CC2

| product | barrier (kJ/mol) | reaction energy (kJ/mol) | kind |
|---|---|---|---|
| C=CC1=C(O)C=NC1 | 120 ± 2 | -136 ± 2 | ring opening |
| O=C1C=NCC=CC1 | 294 ± 3 | -123 ± 2 |  |
| C1=NC=C2CC=C12.O | 316 ± 3 | 71 ± 2 | loss of water |

---

Reactions of CC(=O)N=[N+]=[N-].O=COO

| product | barrier (kJ/mol) | reaction energy (kJ/mol) | kind |
|---|---|---|---|
| CC(=O)N1N=NOC1OO | 132 ± 3 | 58 ± 3 | [3+2] cycloaddition |

---

Reactions of C=P.[N-]=[N+]=NC(=O)Cc1ccccc1

| product | barrier (kJ/mol) | reaction energy (kJ/mol) | kind |
|---|---|---|---|
| O=C(Cc1ccccc1)N1N=NCP1 | 40 ± 4 | -154 ± 4 | [3+2] cycloaddition |
| N#[N+]PCOC(=[N-])Cc1ccccc1 | 158 ± 4 | 66 ± 4 |  |

---

Reactions of CCCC(Br)=C=S

| product | barrier (kJ/mol) | reaction energy (kJ/mol) | kind |
|---|---|---|---|
| C[C@@H]1C[C@@]1(Br)C=S | 200 ± 9 | 7 ± 2 |  |
| SC1=C(Br)CCC1 | 231 ± 2 | -94 ± 2 |  |
| CC/C=C(\Br)C=S | 254 ± 2 | -26 ± 2 | [1,3] hydrogen shift |

---

Reactions of Sn1ccnn1

| product | barrier (kJ/mol) | reaction energy (kJ/mol) | kind |
|---|---|---|---|
| [S-]n1ccn[nH+]1 | 123 ± 2 | 11 ± 2 | [1,3] hydrogen shift |
| Sn1nccn1 | 182 ± 2 | -24 ± 2 | [1,5] shift of a group |
| [S-][NH+]1C=CN=N1 | 230 ± 2 | 171 ± 2 | [1,2] hydrogen shift |

---

Reactions of C/N=C(/C)C(C)(O)OC

| product | barrier (kJ/mol) | reaction energy (kJ/mol) | kind |
|---|---|---|---|
| C/N=C(/C)C(C)=O.CO | 182 ± 3 | 39 ± 3 | loss of methanol |
| C.C/N=C(/C)C(=O)OC | 330 ± 3 | -26 ± 3 | loss of methane |